Loss of water, calculated (gas phase, electronic energies; products apart; closed-shell steps only)

barrier, reaction energy in kJ/mol
CNC(C)(O)P(C)CN>>C=C(NC)P(C)CN.O  207 ± 3  44 ± 3
N=C1OC=CPC1O>>N=c1cpcco1.O  223 ± 2  17 ± 2
C[C@H]1CNC[C@@](N)(O)C1>>CC1CNCC(=N)C1.O  245 ± 3  58 ± 3
CC[C@H](S)/C=C(\N)N[C@H](O)F>>CCC(S)/C=C(N)/N=C/F.O  261 ± 3  71 ± 3
O[C@H]1C[SiH2][C@@H](SBr)C1>>BrSC1CC=C[SiH2]1.O  272 ± 2  56 ± 2
CC(O)BC(C)(C)[SiH3]>>C=CBC(C)(C)[SiH3].O  273 ± 2  47 ± 2
CC1(O)CC=NO1>>C=C1CC=NO1.O  285 ± 2  88 ± 2
C/C(O)=C(/O)C(O)O>>CC(=O)/C(O)=C/O.O  291 ± 1  19 ± 1
C=COC(/C=C/CCl)CO>>C=COC(=C)/C=C/CCl.O  294 ± 3  24 ± 3
CC(C#CN)C(C)(C)O>>C=C(C)C(C)C#CN.O  294 ± 3  75 ± 3
O[C@H]1C[SiH2][C@@H](SBr)C1>>BrSC1C=CC[SiH2]1.O  299 ± 2  46 ± 2
O[C@H](OP)[C@H]1C[SiH2]1>>O.PO/C=C1\C[SiH2]1  302 ± 2  106 ± 2
O=C1OCC(O)C1=S>>O.O=C1OC=CC1=S  320 ± 2  27 ± 2
COC(=N)C(C)C(=O)O>>COC(=N)C(C)=C=O.O  326 ± 3  133 ± 3
O=CCC1CSCN1O>>O.O=CCC1=NCSC1  329 ± 3  -117 ± 3